Easiest reactions found, calculated (gas phase, electronic energies; machine-learned potential, ±0.6 kcal/mol)

reaction, barrier, reaction energy (kcal/mol)
C#C/C(=N\C)[C@H]1C[C@@H]1C>>C=C=C(N=C)[C@H]1C[C@@H]1C  42.1  3.4
C#C/C(=N\C)[C@H]1C[C@@H]1C>>C#C[C-]([NH+]=C)[C@H]1C[C@@H]1C  69.8  26.1
C#C/C(=N\C)[C@H]1C[C@@H]1C>>C[C@H]1C[C@@H]1C1=C=CCN1  93.1  16.4